Calculated relative energies of isomers, eV (electronic energies, gas phase; best shapes found; from a machine-learned potential, ±0.03 eV)

O=C(Cl)SN[C@H]1C[C@@H]1O < O=C(Cl)O[C@H]1C[C@@H]1NS < O[C@@]1(Cl)O[C@H]2C[C@@H]2NS1
0.00, 0.12, 1.86